Easiest reactions found, calculated (gas phase, no zero-point energy; products apart; machine-learned potential)

reactant: C[Si@H](C#N)[C@H](Cl)C(N)N
product: C[Si@@H](Cl)[C@@H](C#N)C(N)N
barrier: 50.9 ± 0.7 kcal/mol
reaction energy: -26.4 ± 0.6 kcal/mol

reactant: C[Si@H](C#N)[C@H](Cl)C(N)N
product: C[Si@H](C#N)[C@H](Cl)C=N.N
barrier: 54.2 ± 0.7 kcal/mol
reaction energy: 14.8 ± 0.6 kcal/mol

reactant: C[Si@H](C#N)[C@H](Cl)C(N)N
product: C[SiH](C#N)/C(Cl)=C/N.N
barrier: 56.8 ± 0.6 kcal/mol
reaction energy: 7.8 ± 0.6 kcal/mol

reactant: C[Si@H](C#N)[C@H](Cl)C(N)N
product: C[SiH](C#N)C=C(N)N.Cl
barrier: 60.0 ± 0.6 kcal/mol
reaction energy: 3.2 ± 0.6 kcal/mol

reactant: C#CC(C)C(C)(C)C=C
product: CC=C=CCC=C(C)C
barrier: 36.9 ± 0.4 kcal/mol
reaction energy: -3.5 ± 0.4 kcal/mol

reactant: C#CC(C)C(C)(C)C=C
product: CC1=C=CC(C)C1(C)C
barrier: 75.9 ± 2.0 kcal/mol
reaction energy: 24.9 ± 2.0 kcal/mol

reactant: C#CC(C)C(C)(C)C=C
product: C=C1C(=C)C(C)(C)C1C
barrier: 87.9 ± 0.4 kcal/mol
reaction energy: -13.2 ± 0.4 kcal/mol

reactant: N=NC1(S)COCO1
product: NN1SC12COCO2
barrier: 27.0 ± 0.6 kcal/mol
reaction energy: 9.3 ± 0.6 kcal/mol

reactant: N=NC1(S)COCO1
product: N=[NH+]C1([S-])COCO1
barrier: 31.2 ± 0.6 kcal/mol
reaction energy: 17.6 ± 0.6 kcal/mol

reactant: N=NC1(S)COCO1
product: N#N.OCOC[C]S
barrier: 35.5 ± 0.6 kcal/mol
reaction energy: -1.4 ± 0.6 kcal/mol

reactant: N=NC1(S)COCO1
product: N=NC(=S)COCO
barrier: 39.5 ± 0.6 kcal/mol
reaction energy: 8.1 ± 0.6 kcal/mol